Calculated reactions, lowest barriers found (gas phase, no zero-point energy; closed-shell steps only; machine-learned potential)

reactant: COC[C@@H]1CC[C@H]1OC(F)(F)F
product: C=C(OC(F)(F)F)C(C)COC
reaction energy: 0 ± 1 kcal/mol
barrier: 91 ± 2 kcal/mol